Calculated reaction energies (gas phase, no zero-point energy; closed-shell steps only; ±1 kcal/mol)

CC(=O)C[C@@H]1C=C[C@H](C(F)(F)F)C=C1
  CC(=O)CC1=C[C@H]2[C@@H](C1)[C@H]2C(F)(F)F   ΔE = 13.5 kcal/mol
  CC(=O)C[C@H]1[C@H]2C=C(C(F)(F)F)C[C@H]21   ΔE = 12.2 kcal/mol
  C=C(O)C[C@@H]1C=C[C@H](C(F)(F)F)C=C1   ΔE = 11.6 kcal/mol
  CC1=C[C@H]2C=C[C@@H](C(F)(F)F)C[C@H]2O1   ΔE = 0.5 kcal/mol
  CC(=O)CC1C=CC(C(F)(F)F)=CC1   ΔE = 0.3 kcal/mol